Loss of formaldehyde, calculated reaction energy and barrier (gas phase, electronic energies; products apart, ions in contact; closed-shell steps only; from a machine-learned potential)

reaction energy, barrier in kcal/mol
O=C=N/N=C\CCO | C=CNN=C=O.C=O | 29.8 ± 0.6 | 49.5 ± 0.6
CC(=O)C/C(C)=C(\S)CCO | C=O.CC(=O)C/C(C)=C(/C)S | 21.4 ± 0.8 | 96.2 ± 0.8
C=C/C=N/SCOC | C=C/C=N/SC.C=O | 8.9 ± 0.6 | 79.8 ± 0.6
CNCC(C)(CO)SC | C=O.CNCC(C)SC | 21.3 ± 0.6 | 95.8 ± 0.6
N#C[SiH](CO)CCl | C=O.N=C=[SiH]CCl | 71.4 ± 0.5 | 65.2 ± 0.5
OCO[C@H]1C[C@@H]1F | C=O.O[C@H]1C[C@@H]1F | 17.2 ± 0.5 | 49.4 ± 0.5
COC(C)(C=O)NC/C=N/O | C/C(=C\O)NC/C=N/O.C=O | 19.3 ± 0.8 | 48.8 ± 0.8
C[C@H](C=N)[C@H](Cl)CCO | C=O.C[C@@H](Cl)[C@H](C)C=N | 18.0 ± 0.6 | 97.0 ± 0.6
C=C(Br)C(N)(C=O)CC | C=C(Br)/C(N)=C\C.C=O | 26.6 ± 0.6 | 71.5 ± 0.6
COCN1CC1O | C=NCCO.C=O | 0.6 ± 0.5 | 69.8 ± 0.5
CC(=O)C/C(C)=C(\S)CCO | C=C(S)C(C)CC(C)=O.C=O | 24.2 ± 0.8 | 50.1 ± 0.8
CCC1=[O+]C(COC)C=C1 | C=O.CCc1ccc[o+]1C | 39.1 ± 0.4 | 82.7 ± 0.4
CSOCON | C=O.CSON | 17.3 ± 0.4 | 56.3 ± 0.4
COCC(=S)CCS | C=C(S)CCS.C=O | 10.6 ± 0.6 | 45.7 ± 0.6
O=CN1CC1 | C1=NC1.C=O | 44.4 ± 0.3 | 87.7 ± 0.4